Calculated relative energies of isomers, kJ/mol (gas phase, no zero-point energy; best shapes found; from a machine-learned potential, ±3 kJ/mol)

| isomer | energy |
|---|---|
| C/C=N\C(=C=NC(=S)Br)C=O | 0 |
| C/C=N\C#C/N=C(/Br)SC=O | 46 |
| C/C=N\C1=C=N[C@]2(Br)S[C@@H]2O1 | 135 |

| isomer | energy |
|---|---|
| CCC1SCCN1CC | 0 |
| C=C(C)N(CC)CCS | 64 |
| C=CCN(CC)CCS | 101 |
| CCN(CCS)C1CC1 | 116 |
| CC[NH+](CCS)C1[CH-]C1 | 399 |